Calculated reactions, lowest barriers found (gas phase, no zero-point energy; machine-learned potential)

Reactions of N/C(Br)=N\C(F)=S
1. N=C(Br)/N=C(/F)S; barrier 11.7 ± 0.5 kcal/mol, reaction energy 10.3 ± 0.5 kcal/mol
Reactions of C=C1CC1/C(C=N)=N/C
1. C#CC/C=C(\C=N)NC; barrier 50.8 ± 0.6 kcal/mol, reaction energy -2.7 ± 0.6 kcal/mol
2. C=N[C@]1([C@@H]2CC2=C)CN1; barrier 63.4 ± 0.7 kcal/mol, reaction energy 15.1 ± 0.6 kcal/mol
3. C=C1C/C1=C(\C=N)NC; barrier 64.5 ± 0.6 kcal/mol, reaction energy 5.6 ± 0.6 kcal/mol
4. C/N=C1\C=N[C@]2(C)C[C@H]12; barrier 68.6 ± 0.7 kcal/mol, reaction energy -30.7 ± 0.6 kcal/mol
5. C=CCC1=C(C=N)N1C; barrier 71.5 ± 0.6 kcal/mol, reaction energy 30.8 ± 0.7 kcal/mol
Reactions of FC=C1NN1
1. N=C1NC1F; barrier 21.7 ± 2.1 kcal/mol, reaction energy -28.6 ± 0.4 kcal/mol
2. F/C=C1\[N-][NH2+]1; barrier 45.2 ± 0.5 kcal/mol, reaction energy 20.2 ± 0.4 kcal/mol
3. F[C@H]1[C@@H]2NN12; barrier 67.2 ± 0.4 kcal/mol, reaction energy 4.9 ± 0.4 kcal/mol